Hydrogen shift, calculated barrier and reaction energy (gas phase, no zero-point energy; closed-shell steps only; machine-learned potential, ±0.03 eV)

barrier, reaction energy in eV
C/N=C1/NCPN1>>C/N=C1\N[P-]C[NH2+]1  2.31  +1.92
CCN1CCC=C(Br)C1=O>>CC[NH+]1CC=CC(Br)=C1[O-]  2.55  +1.40
C[C@]1(N)BNCS[C@]1(C)Br>>C[C@]1(N)[BH2-][NH+]=CS[C@]1(C)Br  2.63  +0.99
CCN1CCC=C(Br)C1=O>>CC[N+]1=CCCC(Br)=C1[O-]  2.78  +1.41
CC(N)N=C1CNNC1>>CC(N)[N-]C1=CN[NH2+]C1  2.91  +2.31
N#CCc1ccc(O)o1>>[NH+]#CCc1ccc([O-])o1  2.94  +1.95
CC1=C(Cl)N(C)CC(F)S1>>CC1=C(Cl)[NH+](C)C[C-](F)S1  3.22  +3.03
C=C1SCCN1C>>C=C1S[CH-]C[NH+]1C  3.26  +3.09
CN1CCOC1N>>C[NH+]1C[CH-]OC1N  3.45  +3.03
Nc1ccc(COC(=O)CBr)cc1>>N=C1C=CC(COC(=O)CBr)=CC1  3.51  +1.19
Nc1ccc(-c2ccco2)cc1>>N=C1C=CC(c2ccco2)=CC1  3.51  +1.18
C#CCC(=O)OCc1ccc(N)cc1>>C#CCC(=O)OCC1=CCC(=N)C=C1  3.53  +1.20